C=C/C=C\N with 6 partners: lowest calculated barriers found (electronic energies, gas phase; relative to separate molecules; ±0.6 kcal/mol)

| partner | products | barrier (kcal/mol) | reaction energy (kcal/mol) |
|---|---|---|---|
| imidazole | C=C[C@H]1[C@@H](N)[C@@H]2N=C[C@H]1N2 | 31.5 | 3.8 |
| hydrogen cyanide | C=CC(C=N)C=N | 27.4 | -4.5 |
| 1,3-butadiene | N/C=C\C1CC=CCC1 | 24.5 | -39.1 |
| diazomethane | N/C=C\C1CCN=N1 | 13.2 | -35.3 |
| formonitrile oxide | N/C=C\C1CC=NO1 | 13.0 | -44.0 |
| methylborane | CBC(C)/C=C\N | -3.4 | -32.4 |